Lowest calculated barriers found (gas phase, no zero-point energy; products apart; ±0.4 kcal/mol)

reaction, barrier, reaction energy (kcal/mol)
O=C(Cl)N1CN1 -> C=[NH+]/N=C(/[O-])Cl | 41.5 | -10.1
O=C(Cl)N1CN1 -> C=[NH+]/N=C(\[O-])Cl | 43.0 | -12.2
O=C(Cl)N1CN1 -> Cl.O=C1N2CN12 | 59.4 | 29.6
O=C(Cl)N1CN1 -> OC1(Cl)N2[CH-][NH+]21 | 78.8 | 78.0